Calculated start, saddle point and product (gas phase, electronic energies; from a machine-learned potential, ±0.6 kcal/mol)

O=C1OC2=NCC1CC2 → O=C([O-])C1CCC#[N+]C1 (ring opening)

Start (Å)
O -1.115 -1.320 2.178
C -0.531 -0.925 1.217
O -0.361 -1.698 0.091
C 0.231 -0.958 -0.964
N 1.419 -0.499 -0.869
C 1.601 -0.083 0.533
C 0.159 0.378 0.942
C -0.617 1.014 -0.264
C -0.777 0.001 -1.493
H 1.968 -0.846 1.224
H 2.305 0.745 0.520
H 0.148 1.021 1.817
H -1.592 1.344 0.086
H -0.054 1.876 -0.619
H -0.462 0.485 -2.411
H -1.778 -0.409 -1.578

Saddle point (Å), 23.4 kcal/mol above the start
O -0.732 -1.270 2.494
C -0.680 -1.016 1.293
O -1.076 -1.666 0.288
C 0.555 -0.652 -1.343
N 1.541 -0.774 -0.730
C 1.533 -0.086 0.644
C 0.077 0.299 0.897
C -0.572 0.987 -0.307
C -0.634 0.091 -1.639
H 1.909 -0.791 1.377
H 2.228 0.741 0.512
H 0.069 0.972 1.756
H -1.607 1.221 -0.071
H -0.045 1.904 -0.573
H -0.518 0.713 -2.523
H -1.505 -0.549 -1.663

Product (Å), 20.9 kcal/mol from the start
O -0.245 -1.650 2.120
C -0.782 -0.991 1.221
O -1.805 -1.191 0.538
C 0.796 -0.578 -1.341
N 1.636 -0.738 -0.552
C 1.489 -0.000 0.797
C 0.007 0.338 0.856
C -0.531 0.978 -0.416
C -0.481 -0.013 -1.670
H 1.752 -0.703 1.580
H 2.185 0.831 0.720
H -0.124 1.024 1.696
H -1.591 1.182 -0.287
H 0.006 1.888 -0.688
H -0.510 0.515 -2.617
H -1.258 -0.767 -1.547

Changing bonds at start, saddle and product (Å; atoms numbered as listed): O3-C4 1.42, 2.52, 3.27


C[C@H]1CC[C@@](C)(C#N)S1 → C=C(C#N)CCC(C)S

Start (Å)
C 1.338 2.074 -0.774
C 0.581 1.423 0.374
C -0.849 1.031 0.009
C -0.777 -0.319 -0.687
C 0.078 -1.235 0.207
C -0.740 -1.894 1.318
C 0.722 -2.274 -0.599
N 1.195 -3.113 -1.240
S 1.374 -0.134 0.915
H 2.379 2.247 -0.505
H 1.326 1.441 -1.660
H 0.883 3.033 -1.023
H 0.585 2.085 1.238
H -1.302 1.787 -0.634
H -1.455 0.956 0.912
H -1.759 -0.765 -0.842
H -0.296 -0.216 -1.659
H -0.091 -2.457 1.985
H -1.250 -1.130 1.901
H -1.477 -2.573 0.888

Saddle point (Å), 67.1 kcal/mol above the start
C 1.617 1.796 -0.419
C 0.735 1.280 0.719
C -0.692 0.975 0.260
C -0.895 -0.074 -0.840
C -0.646 -1.485 -0.392
C -0.824 -1.858 0.998
C -0.050 -2.384 -1.291
N 0.422 -3.123 -2.060
S 1.642 -0.106 1.472
H 2.600 2.082 -0.049
H 1.753 1.037 -1.187
H 1.152 2.676 -0.868
H 0.658 2.063 1.473
H -1.092 1.919 -0.117
H -1.298 0.718 1.128
H -1.932 -0.000 -1.183
H -0.274 0.148 -1.708
H 0.036 -1.322 1.554
H -1.731 -1.457 1.445
H -0.717 -2.920 1.189

Product (Å), 21.4 kcal/mol from the start
C 1.484 2.037 -0.526
C 0.793 1.295 0.611
C -0.634 0.873 0.261
C -0.751 -0.216 -0.810
C -0.764 -1.632 -0.272
C -1.546 -2.059 0.725
C 0.082 -2.583 -0.941
N 0.759 -3.331 -1.511
S 1.875 -0.106 1.050
H 2.460 2.400 -0.211
H 1.631 1.393 -1.392
H 0.880 2.891 -0.831
H 0.748 1.955 1.476
H -1.156 1.771 -0.083
H -1.146 0.552 1.169
H -1.675 -0.070 -1.371
H 0.062 -0.122 -1.528
H 1.109 -0.608 2.025
H -2.209 -1.380 1.241
H -1.535 -3.092 1.040

Bond lengths, start to saddle to product (Å; atoms in order): C5-S9 1.84, 3.26, 3.32; C6-H18 1.09, 1.16, 3.29; S9-H18 2.95, 2.02, 1.34